Loss of hydrogen cyanide, calculated (electronic energies, gas phase; products apart; closed-shell steps only; from a machine-learned potential)

barrier, reaction energy in kJ/mol
C=NOF → C#N.OF: 202 ± 2, -93 ± 1
C=NP(C#CN1CO1)CC → C#N.CCP=C=CN1CO1: 147 ± 3, +34 ± 3
CN(C=N)/C=N/O → C#N.C/N=C/NO: 174 ± 2, +89 ± 2
N=CC/C=C/SC=O → C#N.C/C=C/SC=O: 427 ± 3, +31 ± 2
CC(=S)/N=C\Br → C#N.CC(=S)Br: 208 ± 2, +45 ± 2
CCCSC=N → C#N.CCCS: 271 ± 2, +51 ± 2